Computed barriers for different R in [R]C(C)=O with formonitrile oxide ([3+2] cycloaddition) (gas phase, electronic energies; relative to separate molecules; lowest routes found; ±0.6 kcal/mol)

R = carboxy: C#[N+][O-].CC(=O)C(=O)O → CC1(C(=O)O)OC=NO1

R,barrier / kcal/mol,reaction energy / kcal/mol
cyanomethyl,13.8,-36.1
chloromethyl,14.0,-36.3
H,14.4,-36.6
carboxy,14.8,-32.2
2-oxopropyl,15.7,-35.0
chloro,19.6,-29.8
methylthio,21.6,-25.9